Calculated reaction path (electronic energies, gas phase; ±0.7 kcal/mol)

CCCC/N=C(\C)C(C)=O → C=CC.C=NC(C)C(C)=O (loss of propene)

Reactant (Å):
C 0.14 -0.34 2.41
C -0.43 -1.68 1.96
C 0.09 -2.17 0.61
C -0.39 -1.36 -0.59
N 0.32 -0.09 -0.69
C -0.23 0.88 -1.30
C -1.59 0.89 -1.94
C 0.57 2.16 -1.36
C 1.94 2.15 -0.74
O 0.10 3.15 -1.89
H 1.23 -0.37 2.40
H -0.19 -0.11 3.42
H -0.17 0.47 1.76
H -1.52 -1.62 1.92
H -0.19 -2.44 2.71
H -0.25 -3.20 0.46
H 1.18 -2.19 0.61
H -0.17 -1.92 -1.51
H -1.47 -1.22 -0.55
H -1.69 0.06 -2.64
H -2.37 0.76 -1.18
H -1.76 1.83 -2.44
H 2.37 3.15 -0.84
H 1.88 1.86 0.30
H 2.56 1.41 -1.24

Transition state (Å), 56.8 kcal/mol above it:
C 0.71 0.01 2.27
C -0.29 -0.82 1.49
C 0.13 -2.01 0.89
C 0.32 -1.68 -1.22
N 0.58 -0.39 -1.23
C -0.45 0.42 -0.85
C -1.89 0.10 -1.17
C -0.10 1.89 -0.83
C 1.35 2.27 -0.91
O -0.98 2.73 -0.71
H 0.90 -0.43 3.25
H 0.35 1.03 2.42
H 1.65 0.05 1.73
H -0.43 0.06 0.42
H -1.32 -0.78 1.83
H -0.57 -2.82 0.76
H 1.17 -2.30 0.97
H 1.14 -2.35 -1.46
H -0.68 -2.07 -1.41
H -2.01 -0.07 -2.24
H -2.24 -0.79 -0.65
H -2.52 0.94 -0.87
H 1.44 3.35 -0.83
H 1.92 1.77 -0.13
H 1.77 1.93 -1.86

Product (Å), at 27.1 kcal/mol:
C 0.33 -0.19 2.91
C -0.64 -1.24 2.45
C -0.35 -2.18 1.56
C 0.51 -1.42 -2.10
N 0.84 -0.38 -1.44
C -0.21 0.47 -0.89
C -1.65 0.13 -1.20
C 0.13 1.92 -1.25
C 1.58 2.32 -1.21
O -0.74 2.71 -1.53
H 0.50 -0.26 3.98
H -0.07 0.81 2.72
H 1.28 -0.29 2.40
H -0.05 0.42 0.20
H -1.63 -1.21 2.89
H -1.08 -2.93 1.27
H 0.63 -2.24 1.10
H 1.31 -2.04 -2.50
H -0.51 -1.73 -2.28
H -1.84 0.18 -2.27
H -1.90 -0.86 -0.83
H -2.29 0.86 -0.72
H 1.65 3.40 -1.22
H 2.07 1.91 -0.33
H 2.09 1.91 -2.08

Bond lengths, start to saddle to product (Å; atoms in order): C2-H14 1.09, 1.40, 2.86; C3-C4 1.52, 2.15, 3.83; C6-H14 4.28, 1.31, 1.10